Partners for CC(=O)NCS(=O)(=O)Cl: lowest calculated barriers found (gas phase, electronic energies; relative to separate molecules; ±0.8 kcal/mol)

barrier and reaction energy in kcal/mol
formic acid → CC(O)(NCS(=O)(=O)Cl)OC=O   16.3   4.7
methylamine → CNC(C)(O)NCS(=O)(=O)Cl   34.0   1.4
performic acid → CC(=O)NCS(=O)(O)(Cl)OOC=O   37.3   35.6
phosphaethene → CPOS(=O)(Cl)=CNC(C)=O   39.1   11.1
vinyl alcohol → C=C(NCS(=O)(=O)Cl)OC(C)O   42.6   4.8
cyclopentadiene → CC(=O)N[C@H]([C@@H]1C=CCC1)S(=O)(=O)Cl   47.3   -22.3